Computed activation energies (electronic energies, gas phase; machine-learned potential)

C/C=C(\CC)C[NH:1][CH2:2][OH:3]>>C/C=C(\CC)C[NH2:1].[CH2:2]=[O:3]
broken N1–C2, O3–H4; formed N1–H4
Ea = 177 ± 3 kJ/mol

C/C=C(\CC)C[NH:1][CH2:2][OH:3]>>C/C=C(\CC)C[N:1]=[CH2:2].[OH2:3]
broken N1–H4, C2–O3; formed O3–H4
Ea = 237 ± 3 kJ/mol

CC/[C:2](CNC[OH:3])=[CH:1]\C>>CC[C@H:2]1CNC[O:3][C@@H:1]1C
broken O3–H4; formed C1–O3, C2–H4
Ea = 295 ± 3 kJ/mol

OCNC/C(=C/[CH3:1])[CH2:2][CH3:3]>>OCNCC(C=[CH2:1])=[CH2:2].[CH4:3]
broken C1–H4, C2–C3; formed C3–H4
Ea = 363 ± 9 kJ/mol

* * *

O=C1CC(=O)[N:2]([C:3](=O)[OH:4])C(=[O:1])N1>>O=C1CC(=O)[N:2]=C([OH:1])N1.O=[C:3]=[O:4]
broken N2–C3, O4–H5; formed O1–H5
Ea = 51 ± 4 kJ/mol

O=C(O)N1C(=O)CC(=[O:1])[NH:2]C1=O>>O=C(O)N1C(=O)CC([OH:1])=[N:2]C1=O
broken N2–H3; formed O1–H3
Ea = 201 ± 4 kJ/mol

O=C(O)N1C(=O)CC(=O)[NH:1]C1=[O:2]>>O=C(O)N1C(=O)CC(=O)[N:1]=C1[OH:2]
broken N1–H3; formed O2–H3
Ea = 211 ± 4 kJ/mol

O=C(O)N1C(=O)NC(=O)[CH2:2]C1=[O:1]>>O=C(O)n1c([OH:1])[cH:2]c(=O)[nH]c1=O
broken C2–H3; formed O1–H3
Ea = 229 ± 4 kJ/mol

O=C(O)N1C(=O)NC(=[O:2])[CH2:1]C1=O>>O=C(O)n1c(=O)[nH]c([OH:2])[cH:1]c1=O
broken C1–H3; formed O2–H3
Ea = 277 ± 4 kJ/mol

* * *

C[C:3](N)([S:2]C(N)=[CH2:1])[NH2:4]>>C[C:3](N)=[NH:4].NC([CH3:1])=[S:2]
broken S2–C3, N4–H5; formed C1–H5
Ea = 66 ± 2 kJ/mol

NC(=[CH2:1])[S:2][C:3](N)(N)[CH3:4]>>NC([CH3:1])=[S:2].N[C:3](N)=[CH2:4]
broken S2–C3, C4–H5; formed C1–H5
Ea = 121 ± 2 kJ/mol

C=C(N)S[C:1](C)([NH2:2])[NH2:3]>>C=C(N)S[C:1](C)=[NH:2].[NH3:3]
broken C1–N3, N2–H4; formed N3–H4
Ea = 243 ± 2 kJ/mol

* * *

C#CC1=[N:1][C@@H]([SH:2])O[C@H]1O>>C#CC1=[NH+:1][C@@H]([S-:2])O[C@H]1O
broken S2–H3; formed N1–H3
Ea = 146 ± 3 kJ/mol

C#CC1=N[C@@H:1]([SH:2])[O:3][C@H]1O>>C#C/C(=N/[CH:1]=[S:2])C(O)[OH:3]
broken C1–O3, S2–H4; formed O3–H4
Ea = 169 ± 3 kJ/mol

C#CC1=N[C@@H](S)[O:1][C@H:2]1[OH:3]>>C#C/C(=N/C(S)[OH:1])[CH:2]=[O:3]
broken O1–C2, O3–H4; formed O1–H4
Ea = 206 ± 3 kJ/mol

S[C@@H]1N=[C:2](C#[CH:1])[C@H:3]([OH:4])O1>>SC(N=[C:2]=C=[CH2:1])O[CH:3]=[O:4]
broken C2–C3, O4–H5; formed C1–H5
Ea = 218 ± 3 kJ/mol